Calculated reactions, lowest barriers found (gas phase, electronic energies; reactants and products apart; closed-shell steps only; machine-learned potential)

From C=C=C(F)C(N)COC
- C=C[C@@]1(F)[C@@H](N)[C@@H]1OC: barrier 213 ± 3 kJ/mol; reaction energy -25 ± 3 kJ/mol
- CC#CF.COCC=N: barrier 255 ± 3 kJ/mol; reaction energy 140 ± 3 kJ/mol
- C=C=C=C(N)COC.F: barrier 304 ± 3 kJ/mol; reaction energy 40 ± 3 kJ/mol
- COCC1NCC=C1F: barrier 311 ± 3 kJ/mol; reaction energy -104 ± 3 kJ/mol
- COCC1NC(C)=C1F: barrier 312 ± 3 kJ/mol; reaction energy -21 ± 3 kJ/mol
- C=C=CF.COCC=N: barrier 355 ± 3 kJ/mol; reaction energy 98 ± 3 kJ/mol

---

From Cn1nc(F)oc1=N.Oc1cnsc1
- CN1N=C(F)O[C@@]1(N)[C@H]1SN=CC1=O: barrier 85 ± 4 kJ/mol; reaction energy -5 ± 4 kJ/mol
- Cn1nc(F)o/c1=N\[C@@H]1SN=C[C@H]1O: barrier 290 ± 4 kJ/mol; reaction energy 15 ± 4 kJ/mol

---

From CC(C)C1NCSC1=C=S
- CC(C)=CNCSC#CS: barrier 174 ± 3 kJ/mol; reaction energy 120 ± 3 kJ/mol
- C=NC(C(S)=C=S)C(C)C: barrier 183 ± 3 kJ/mol; reaction energy 69 ± 3 kJ/mol
- C[C@@H]1C[C@H]([S-])C2=[S+]CN[C@H]21: barrier 214 ± 3 kJ/mol; reaction energy 101 ± 9 kJ/mol
- C=NC(C(=S)C=S)C(C)C: barrier 244 ± 3 kJ/mol; reaction energy 56 ± 3 kJ/mol

---

From C=C=C1CC1F.CC1C=NN=C1
- C#C[C@@]1(N2C[C@@H](C)C=N2)C[C@H]1F: barrier 107 ± 4 kJ/mol; reaction energy -109 ± 4 kJ/mol

---

From N[C@@]12CC[C@@H]1CC(=O)C2
- CC(=O)CC1CCC1=N: barrier 289 ± 3 kJ/mol; reaction energy 42 ± 3 kJ/mol
- N[C@]12C=C(O)C[C@H]1CC2: barrier 306 ± 3 kJ/mol; reaction energy 42 ± 3 kJ/mol
- C=C(O)CC1(N)C=CC1: barrier 308 ± 3 kJ/mol; reaction energy 135 ± 3 kJ/mol
- [NH3+]C12CC[C-]1CC(=O)C2: barrier 329 ± 3 kJ/mol; reaction energy 317 ± 3 kJ/mol
- C=CCC(=O)CC(=C)N: barrier 333 ± 3 kJ/mol; reaction energy 46 ± 3 kJ/mol
- N=C1CCCCC(=O)C1: barrier 351 ± 3 kJ/mol; reaction energy -39 ± 3 kJ/mol
- C[C@H]1CC[C@@]1(N)C=C=O: barrier 353 ± 3 kJ/mol; reaction energy 86 ± 3 kJ/mol
- CCC1CC(=O)CC1=N: barrier 372 ± 3 kJ/mol; reaction energy -35 ± 3 kJ/mol
- NC1=CC(=O)CCCC1: barrier 375 ± 3 kJ/mol; reaction energy -45 ± 3 kJ/mol

---

From BC[C@@H](C)[C@@H]1CNO1
- BCC(C)C=O.C=N: barrier 162 ± 9 kJ/mol; reaction energy -122 ± 2 kJ/mol
- CC1CBCNOC1: barrier 210 ± 3 kJ/mol; reaction energy -124 ± 2 kJ/mol
- BC/C(C)=C/CNO: barrier 270 ± 2 kJ/mol; reaction energy -52 ± 2 kJ/mol

---

From CC(C)/C=C(/F)Br
- CC(C)C#CBr.F: barrier 335 ± 2 kJ/mol; reaction energy 118 ± 2 kJ/mol

---

From C#CN1CNC1Br
- Br.C#CN1C=NC1: barrier 72 ± 2 kJ/mol; reaction energy 67 ± 2 kJ/mol
- C#C/N=C/NCBr: barrier 151 ± 2 kJ/mol; reaction energy -101 ± 2 kJ/mol
- Br.C#C/N=C/N=C: barrier 153 ± 2 kJ/mol; reaction energy 19 ± 2 kJ/mol
- C#CN=C.N=CBr: barrier 173 ± 9 kJ/mol; reaction energy 29 ± 2 kJ/mol
- C#C/N=C\Br.C=N: barrier 183 ± 2 kJ/mol; reaction energy 36 ± 2 kJ/mol
- C#C/N=C/Br.C=N: barrier 195 ± 9 kJ/mol; reaction energy 49 ± 2 kJ/mol